Computed reactions, easiest found (gas phase, no zero-point energy; products apart; closed-shell steps only; machine-learned potential)

Start: C=NC(C)NN(CO)CF
1. C=NC(C)NNCF.C=O; ΔE +21.7 ± 0.7 kcal/mol   Ea = 50.5 ± 0.7 kcal/mol
2. C/C=N\N(CO)CF.C=N; ΔE +15.4 ± 0.7 kcal/mol   Ea = 65.6 ± 0.7 kcal/mol
3. C[C@@H]1NC[C@@H](F)N(CO)N1; ΔE -18.3 ± 0.7 kcal/mol   Ea = 97.5 ± 0.7 kcal/mol


Start: C=C(C(C)=O)C(S)Cl
1. C=C(C=S)C(C)=O.Cl; ΔE +12.8 ± 0.6 kcal/mol   Ea = 38.0 ± 0.6 kcal/mol
2. C=C1[C@@H](Cl)S[C@]1(C)O; ΔE +6.7 ± 0.6 kcal/mol   Ea = 43.5 ± 0.6 kcal/mol
3. CC(=O)/C(=C/S)CCl; ΔE -5.7 ± 0.6 kcal/mol   Ea = 45.0 ± 0.6 kcal/mol
4. CC(=O)[C@@]1(C)S[C@@H]1Cl; ΔE -4.0 ± 0.6 kcal/mol   Ea = 53.3 ± 2.1 kcal/mol
5. C=C=C(C)O.S=CCl; ΔE +47.7 ± 0.6 kcal/mol   Ea = 54.0 ± 0.6 kcal/mol
6. C/C(O)=C1/CSC1Cl; ΔE +6.3 ± 0.6 kcal/mol   Ea = 54.4 ± 2.1 kcal/mol
7. CC1=C(C(S)Cl)CO1; ΔE +25.0 ± 0.6 kcal/mol   Ea = 55.1 ± 0.6 kcal/mol
8. C=C(O)C(=C)C(S)Cl; ΔE +12.5 ± 0.6 kcal/mol   Ea = 70.9 ± 0.6 kcal/mol
9. C.C=C1C(=O)SC1Cl; ΔE +9.2 ± 0.6 kcal/mol   Ea = 73.0 ± 0.6 kcal/mol